Computed reactions, easiest found (gas phase, electronic energies; reactants and products apart; closed-shell steps only; from a machine-learned potential)

# C#COC(C)P.C=C1N[SiH]1C

| product | reaction energy (kcal/mol) | barrier (kcal/mol) | kind |
|---|---|---|---|
| C[C@@H](P)O/C=C/CC1=N[Si@H]1C | -52 ± 1 | 28 ± 1 | addition |
| C=C1N[Si@@H]1CC[C]O[C@@H](C)P | 7 ± 1 | 60 ± 2 | addition |


# C#C/C=C1/CCC1CCO

| product | reaction energy (kcal/mol) | barrier (kcal/mol) | kind |
|---|---|---|---|
| C=C=CC1=C(CCO)CC1 | -4 ± 1 | 48 ± 1 | [1,5] hydrogen shift |
| C#CC[C@@]12CC[C@@H]1CCO2 | -14 ± 1 | 51 ± 1 |  |


# NON(N)/C=C(\O)F

| product | reaction energy (kcal/mol) | barrier (kcal/mol) | kind |
|---|---|---|---|
| N/N=C/C(=O)F.NO | -40 ± 1 | 4 ± 1 |  |
| N/N=C\C(O)(F)[NH2+][O-] | -29 ± 1 | 6 ± 1 | [2,3] sigmatropic shift |
| N/N=C/C(O)F.N=O | -9 ± 1 | 18 ± 1 |  |


# C/C=C/S/C=C/CNC

| product | reaction energy (kcal/mol) | barrier (kcal/mol) | kind |
|---|---|---|---|
| C=CCS/C=C/C.C=N | 16 ± 1 | 50 ± 1 |  |
| C=CS/C=C/C.C=NC | 20 ± 1 | 71 ± 2 |  |
| C=CC.CN/C=C\C=S | 1 ± 1 | 74 ± 1 | loss of propene |


# C/C(S[BH-](C=N)C1CO1)=[N+]1\SN1Cl

| product | reaction energy (kcal/mol) | barrier (kcal/mol) | kind |
|---|---|---|---|
| C/C(=N/[S+]=N/Cl)S[BH-](C=N)C1CO1 | -25 ± 1 | 21 ± 1 | ring opening |


# CC=C=C(Br)N=O

| product | reaction energy (kcal/mol) | barrier (kcal/mol) | kind |
|---|---|---|---|
| CC#C/C(Br)=N\O | -14 ± 1 | 24 ± 1 | [1,5] hydrogen shift |
| CC(Br)C#CN=O | 12 ± 1 | 50 ± 1 | [1,3] shift of a group |
| O/N=C(/Br)C1=CC1 | 7 ± 1 | 52 ± 1 |  |
| C=CC1=C(Br)N1O | 22 ± 1 | 54 ± 1 |  |
| Br.C=CC#CN=O | 29 ± 1 | 58 ± 1 | loss of hydrogen bromide |
| C#C/C(Br)=N\OC | 1 ± 1 | 70 ± 1 | [1,5] shift of a group |


# CC1=CC(O)CO1

| product | reaction energy (kcal/mol) | barrier (kcal/mol) | kind |
|---|---|---|---|
| CC(=O)[C@@H]1C[C@@H]1O | 4 ± 1 | 61 ± 1 | [1,3] shift of a group |
| C=C(C)OCC=O | 12 ± 1 | 62 ± 1 |  |
| CC(=O)/C=C(\C)O | -9 ± 1 | 66 ± 1 |  |
| C[C@@H]1OC[C@H]2O[C@@H]12 | 18 ± 1 | 81 ± 1 |  |
| CO/C(C)=C\C=O | 11 ± 1 | 91 ± 1 |  |


# CC[C@@]1(F)[C@@H](N)C[C@@H]1F

| product | reaction energy (kcal/mol) | barrier (kcal/mol) | kind |
|---|---|---|---|
| CC[C@H](F)[C@@H](F)CC=N | -6 ± 1 | 63 ± 2 |  |
| CC[C@@]1(F)C=C[C@@H]1F.N | 21 ± 1 | 70 ± 1 | loss of ammonia |


# CBCCCl.C[Si]1(C)CC1

| product | reaction energy (kcal/mol) | barrier (kcal/mol) | kind |
|---|---|---|---|
| C[Si](C)(C)CCBCCCl | -41 ± 1 | 11 ± 1 |  |
| C.C[Si]1(CBCCCl)CC1 | -6 ± 1 | 34 ± 1 |  |


# CS[C@@](O)(C=O)[C@H](C)CS

| product | reaction energy (kcal/mol) | barrier (kcal/mol) | kind |
|---|---|---|---|
| CS[C@]1(O)[C@H](C)CS[C@H]1O | -10 ± 1 | 38 ± 1 |  |
| C=S.CC(CS)/C(O)=C/O | 35 ± 1 | 44 ± 1 |  |
| CC(CS)C(=O)C=O.CS | 16 ± 1 | 50 ± 1 | loss of methanethiol |
| C=CCS.CS/C(O)=C/O | 33 ± 1 | 59 ± 1 |  |
| C=C(C)C(O)(C=O)SC.S | 19 ± 1 | 79 ± 1 | loss of hydrogen sulfide |
| CS/C(C=O)=C(\C)CS.O | 14 ± 1 | 83 ± 1 | loss of water |


# N=CC(Cl)=C=CON

| product | reaction energy (kcal/mol) | barrier (kcal/mol) | kind |
|---|---|---|---|
| N/C=C(/Cl)C#CON | 9 ± 1 | 45 ± 1 | [1,5] hydrogen shift |
| C#CC(Cl)C=N.N=O | 31 ± 1 | 55 ± 1 |  |
| N=CC(Cl)=C=[C-]O[NH3+] | 57 ± 1 | 58 ± 1 | [1,3] hydrogen shift |
| Cl.N=C=C=C=CON | 33 ± 1 | 65 ± 2 | loss of hydrogen chloride |


# CCN(C)[C@@H](C)C#C[C@@H]1NO1

| product | reaction energy (kcal/mol) | barrier (kcal/mol) | kind |
|---|---|---|---|
| CCN(C)C(C)C#CC(N)=O | -71 ± 1 | 41 ± 2 |  |
| CCN(C)C(C)=C=C=CNO | -9 ± 1 | 69 ± 1 |  |